Lowest calculated barriers found (gas phase, no zero-point energy; relative to separate molecules; products apart, ions in contact; closed-shell steps only; from a machine-learned potential)

Start: COCOC1=C(S)CC1

| product | barrier (kJ/mol) | reaction energy (kJ/mol) | kind |
|---|---|---|---|
| C=C(S)C(=C)OCOC | 150 ± 3 | -23 ± 3 | ring opening |
| COC/[O+]=C1\CCC1[S-] | 208 ± 3 | +206 ± 3 | [1,2] hydrogen shift |
| C=O.CC1(S)CCC1=O | 328 ± 3 | -43 ± 3 | loss of formaldehyde |

Start: CC[C@H]1CC[C@@H](C)[C@@H]1O

| product | barrier (kJ/mol) | reaction energy (kJ/mol) | kind |
|---|---|---|---|
| CCC1=CC(C)CC1.O | 306 ± 2 | +41 ± 2 | loss of water |
| CCCCCC(C)C=O | 350 ± 2 | +33 ± 2 |  |
| CCCCC(C=O)CC | 360 ± 2 | +33 ± 2 |  |

Start: C=C1CCCN1CC

| product | barrier (kJ/mol) | reaction energy (kJ/mol) | kind |
|---|---|---|---|
| C=C.CC1=NCCC1 | 231 ± 2 | +64 ± 2 | loss of ethylene |
| CC[N+]1=C(C)CC[CH-]1 | 336 ± 2 | +133 ± 2 | [1,4] hydrogen shift |
| C=CC/C(C)=N/CC | 337 ± 9 | +47 ± 2 |  |
| CCN1C[C@H]2C[C@]21C | 411 ± 9 | +140 ± 2 |  |

Start: NC(=O)C(=O)Cl

| product | barrier (kJ/mol) | reaction energy (kJ/mol) | kind |
|---|---|---|---|
| Cl.N=C=O.[C-]#[O+] | 158 ± 2 | +60 ± 2 |  |
| NC(=O)Cl.[C-]#[O+] | 190 ± 2 | +8 ± 2 | loss of carbon monoxide |
| N=C(O)C(=O)Cl | 214 ± 2 | +54 ± 2 | [1,3] hydrogen shift |
| N=C1OC1(O)Cl | 251 ± 2 | +215 ± 2 |  |
| O=C1NC1(O)Cl | 263 ± 2 | +205 ± 2 |  |

Start: CC(F)(C#N)CS

| product | barrier (kJ/mol) | reaction energy (kJ/mol) | kind |
|---|---|---|---|
| CC1(F)[C]NSC1 | 250 ± 2 | +164 ± 2 |  |
| C=S.CC(F)=C=N | 256 ± 2 | +252 ± 2 |  |
| C=C(C#N)CS.F | 264 ± 2 | +51 ± 2 | loss of hydrogen fluoride |
| C/C(C#N)=C/S.F | 270 ± 2 | +27 ± 2 | loss of hydrogen fluoride |
| CC1(F)CSC1=N | 284 ± 2 | +20 ± 2 |  |
| CC(F)(S)CC#N | 354 ± 2 | -17 ± 2 |  |

Start: CNC1=N[C@H](F)[C@@H](C)C1

| product | barrier (kJ/mol) | reaction energy (kJ/mol) | kind |
|---|---|---|---|
| C/N=C1\C[C@H](C)[C@@H](F)N1 | 213 ± 3 | +3 ± 3 | [1,3] hydrogen shift |
| CN=C=NC(F)C(C)C | 392 ± 3 | +87 ± 3 |  |

Start: O=C=NC(O)Cl

| product | barrier (kJ/mol) | reaction energy (kJ/mol) | kind |
|---|---|---|---|
| O=C(Cl)/N=C/O | 98 ± 2 | -3 ± 2 | [1,3] shift of a group |
| Cl.O=C=NC=O | 119 ± 2 | +10 ± 2 | loss of hydrogen chloride |
| N#CO.O=CCl | 182 ± 2 | +121 ± 2 |  |
| O=C(O)/N=C/Cl | 211 ± 2 | -3 ± 2 | [1,3] shift of a group |
| N=C=O.O=CCl | 214 ± 2 | +18 ± 2 | loss of isocyanic acid |

Start: C=C(C)[C@H]1[C@@H]2[C@H](O)N21

| product | barrier (kJ/mol) | reaction energy (kJ/mol) | kind |
|---|---|---|---|
| C=C(C)/C=C/N=C/O | 105 ± 2 | -174 ± 2 |  |
| C=C(C)[C@@H]1N[C@H]1C=O | 155 ± 2 | -104 ± 2 |  |
| C=C(C)C1CN1C=O | 191 ± 2 | -116 ± 2 |  |

Start: C#CON(C)C(C)CC

| product | barrier (kJ/mol) | reaction energy (kJ/mol) | kind |
|---|---|---|---|
| C=C=O.C=NC(C)CC | 65 ± 3 | -224 ± 3 | loss of ketene |
| C=C=O.CC/C(C)=N/C | 66 ± 3 | -236 ± 3 | loss of ketene |
| C=C=O.CC/C(C)=N\C | 72 ± 3 | -233 ± 3 | loss of ketene |

Start: C1OCPNO1.N#CC=C=CO

| product | barrier (kJ/mol) | reaction energy (kJ/mol) | kind |
|---|---|---|---|
| C1OC[P-]NO1.N#C/C=C/C=[OH+] | 87 ± 4 | +5 ± 9 | hydrogen transfer between molecules |

Start: CC1=CC1N=N.COC(O)OCl

| product | barrier (kJ/mol) | reaction energy (kJ/mol) | kind |
|---|---|---|---|
| CO[C@H](OCl)O[C@@]1(C)C[C@H]1N=N | 217 ± 4 | -109 ± 4 | addition |
| CO[C@H](OCl)O[C@H]1[C@H](C)[C@@H]1N=N | 232 ± 4 | -127 ± 4 | addition |
| CO[C@H](OCl)O[C@@H]1[C@@H](C)[C@@H]1N=N | 234 ± 4 | -117 ± 4 | addition |

Start: ClC1=C(Cl)B1

| product | barrier (kJ/mol) | reaction energy (kJ/mol) | kind |
|---|---|---|---|
| ClBC#CCl | 275 ± 2 | -86 ± 1 |  |